Calculated reactions, lowest barriers found (gas phase, no zero-point energy; products apart; closed-shell steps only; machine-learned potential)

reaction, barrier, reaction energy (kJ/mol)
O=CC1=CC(S)C1 -> C=C(C=O)/C=C/S | 121 ± 2 | -46 ± 2
O=CC1=CC(S)C1 -> C=C(C=O)/C=C\S | 177 ± 2 | -43 ± 2
O=CC1=CC(S)C1 -> O/C=C1\C[C@@H]2S[C@H]12 | 225 ± 2 | 32 ± 2
O=CC1=CC(S)C1 -> O=C[C@@H]1C[C@H]2S[C@@H]12 | 240 ± 2 | -4 ± 2
O=CC1=CC(S)C1 -> C/C(C=O)=C\C=S | 280 ± 2 | -62 ± 2
O=CC1=CC(S)C1 -> O=CC1=C[SH+][CH-]C1 | 285 ± 9 | 161 ± 2
O=CC1=CC(S)C1 -> O/C=C1/C=C(S)C1 | 317 ± 2 | 31 ± 2
C=C[C@@H]1BO[C@@H](F)CC(=O)C1 -> C=C1CC(F)OB/C=C\CO1 | 198 ± 3 | 78 ± 3
C=C[C@@H]1BO[C@@H](F)CC(=O)C1 -> BOC(F)CC(=O)CC=C=C | 222 ± 3 | 147 ± 3
C=C[C@@H]1BO[C@@H](F)CC(=O)C1 -> C=C=CBOC(F)CC(=C)O | 262 ± 3 | 116 ± 3
C=C[C@@H]1BO[C@@H](F)CC(=O)C1 -> C=C[C@@H](C)BO[C@@H](F)C=C=O | 405 ± 3 | 89 ± 3
CC(=O)C(C)(F)C1=CCCC1 -> C=C(C(C)=O)C1=CCCC1.F | 259 ± 3 | 62 ± 3
CC(=O)C(C)(F)C1=CCCC1 -> C=C=O.CC(F)=C1CCCC1 | 303 ± 3 | 124 ± 3
CC(=O)C(C)(F)C1=CCCC1 -> C=C=O.CC(F)C1=CCCC1 | 403 ± 3 | 126 ± 3
C=C(NC)N(C)CC -> C/N=C(/C)NC.C=C | 223 ± 2 | 54 ± 2
C=C(NC)N(C)CC -> C=C.C=C(NC)NC | 300 ± 2 | 83 ± 2
C=C(NC)N(C)CC -> [CH-]=C([NH2+]C)N(C)CC | 310 ± 2 | 284 ± 2
C=C(NC)N(C)CC -> CCC(=N)N(C)CC | 353 ± 2 | -63 ± 2
CNC1=CC1(O)F -> CNC1=CC1=O.F | 96 ± 2 | -7 ± 2
CNC1=CC1(O)F -> CN[C]/C=C(\O)F | 108 ± 2 | -34 ± 2
CNC1=CC1(O)F -> C=C(NC)C(=O)F | 152 ± 2 | -208 ± 2
CNC1=CC1(O)F -> C/N=C1C=C\1F.O | 267 ± 2 | 121 ± 2
CN/C=C(/C#CN=C=O)N=S -> O=C=NC=C=C(N=S)C1CN1 | 397 ± 9 | 92 ± 9